Loss of formaldehyde, calculated barrier and reaction energy (electronic energies, gas phase; products apart; closed-shell steps only)

barrier, reaction energy in kJ/mol
CN(C)CC(Br)CC=O>>C=C(Br)CN(C)C.C=O  327 ± 3  135 ± 3
CC(C)C(CC=O)CB(O)O>>C=C(CB(O)O)C(C)C.C=O  297 ± 3  121 ± 3
COC(=O)CC(CC=O)OC>>C=O.COC(C[C]O)CC=O  469 ± 2  373 ± 2
COCC(CC=O)c1ccco1>>C=O.CC(CC=O)c1ccco1  378 ± 9  35 ± 2
CSC(C)CC=O>>C=C(C)SC.C=O  288 ± 2  115 ± 2
Cc1ccc(C(C)CC=O)cc1>>C=C(C)c1ccc(C)cc1.C=O  311 ± 2  117 ± 2